Isomers by computed energy, kcal/mol (electronic energies, gas phase; best shapes found; from a machine-learned potential)

CSC(=O)NC(O)ON  0.0
COC(=S)NC(O)ON  12.0 ± 0.6
CO/C(S)=N\C(O)ON  29.3 ± 0.6

C=C(CC)/N=N/S  0.0
CCC1=NN(S)C1  12.0 ± 0.5
CCC1=[NH+]N([S-])C1  40.1 ± 0.5
CCC1[CH-][N+](S)=N1  42.0 ± 0.5

C1OC1C1=NO[SiH2]O1  0.0
O=C1CON=C1O[SiH3]  12.4 ± 0.6
O=C/C=C(\N=O)O[SiH3]  35.8 ± 0.6
O=N/C(O[SiH3])=C1\CO1  66.5 ± 0.6

C=C(/C=C\F)c1ccc(F)cc1  0.0
FCC1C=C1c1ccc(F)cc1  25.9 ± 0.8
FCC1=CC/1=C1\C=CC(F)=CC1  66.0 ± 0.9

OB(O)CSCc1ccccc1  0.0
OB1CSC[C@H]2C=CC=C[C@@H]2O1  30.6 ± 0.8
OB(O)CS/C=C1/C=CC=CC1  31.5 ± 0.9
OB(O)CSCC1=C=CC=CC1  77.2 ± 0.9

C=C/C=C1\CC1[Si](C)(C)C  0.0
CC/C=C1C=C\1[Si](C)(C)C  17.2 ± 0.7
C[Si](C)(C)C1C=C1C1CC1  25.4 ± 0.7

COC(=S)/C=C(\O)CF  0.0
COC(=S)CC(=O)CF  3.9 ± 0.6
CO/C(S)=C/C(=O)CF  9.8 ± 0.6
O/C(=C\C1(S)CO1)CF  27.9 ± 0.6
CO/C(S)=C/C(O)=C\F  32.8 ± 0.6
COC(S)=C=C(O)CF  42.0 ± 0.6

C=C/C=C1\CC1COC  0.0
C=CCC1=CC1COC  18.9 ± 0.4
COCC1C=C1C1CC1  20.2 ± 0.4
CC/C=C1C=C/1COC  20.4 ± 0.4

C=C(C)/C(SC)=C(\C)F  0.0
CSC1=C(C)CC1(C)F  0.0
C=C(F)C(SC)=C(C)C  0.9 ± 0.6

CCSCc1ccccc1  0.0
C1=CCC2(C=C1)CCSC2  16.5 ± 0.7
C=C1C=CC=CC1SCC  29.7 ± 0.7